Calculated reaction energies (electronic energies, gas phase; reactants and products apart; from a machine-learned potential, ±2 kJ/mol)

CO[S:1](C)(=O)=[O:2].C[NH2:3] → CO[S:1](C)(=O)([OH:2])[NH:3]C (addition): broken N3–H4; formed S1–N3, O2–H4; ΔE = 154 kJ/mol

C[NH2:4].C[O:1][S:2](=O)(=O)[CH3:3] → C[NH2+:4][S:2](=O)([O-])=[CH2:3].C[OH:1] (exchange): broken O1–S2, C3–H5; formed O1–H5, S2–N4; ΔE = 154 kJ/mol

CO[S:1](=O)([CH3:2])=[O:3].C[NH2:4] → CO[S:1](=O)[OH:3].C[NH:4][CH3:2] (exchange): broken S1–C2, N4–H5; formed C2–N4, O3–H5; ΔE = 49 kJ/mol